Lowest calculated barriers found (gas phase, electronic energies; reactants and products apart; ±0.7 kcal/mol)

Start: C=CCC[Si-]=[NH2+].CCC(N)CF

| product | barrier (kcal/mol) | reaction energy (kcal/mol) |
|---|---|---|
| C=CCC[Si-]([NH3+])F.CCC1CN1 | 26.6 | -8.6 |

Start: CC(F)(F)/N=C\O

| product | barrier (kcal/mol) | reaction energy (kcal/mol) |
|---|---|---|
| C/C(F)=N/C=O.F | 19.6 | +11.8 |